Isomers, calculated energies in kcal/mol (gas phase, no zero-point energy; best shapes found; from a machine-learned potential, ±0.6 kcal/mol)

| isomer | energy |
|---|---|
| C=C(SCF)/C(S)=N\O | 0.0 |
| C=C(SCF)/C(S)=[NH+]\[O-] | 7.9 |
| C=C(SCF)C(S)N=O | 17.2 |
| C=C(SCF)C([S-])[NH+]=O | 31.5 |